Isomers, calculated energies in kcal/mol (gas phase, electronic energies; best shapes found; machine-learned potential, ±0.6 kcal/mol)

C=C1O[C@](C)(CCl)[C@]12CN2  0
C#C[C@]1([C@](C)(O)CCl)CN1  8
C#C[C-]([NH+]=C)C(C)(O)CCl  20

CC(=S)C#CNCON  0
C=C1S/C1=C/NCON  5
CC(S)=C=C=NCON  5
C=C(S)C#CNCON  10
NOCNC=C=C1CS1  12
C=C(S)C#CNC[NH2+][O-]  25

BrC1CCCC1  0
C=CCC(C)Br  15
C/C=C/CCBr  16
C=CCCCBr  17
C[C@H]1CC[C@H]1Br  18

O=C(Cl)C#CC=S  0
O=C=C1[C]SC1Cl  29
O=C=C1[C@H]2S[C@@]12Cl  35
O=C(Cl)C1=C2SC21  36

CC#C[C@@H]1CC(C(F)F)=CC[C@@H]1C  0
C=C1CC[C@H](C#CC)C[C@H]1C(F)F  2
CC#CC1=CCCCC(C(F)F)C1  3
C=C[C@H](C#CC)C[C@H](C=C)C(F)F  27

CC1(N)CCC(Cl)=NC1  0
C[C@]12CC[C@](Cl)(NC1)N2  3
CC/C(Cl)=N\CC(C)=N  15
C=NC(Cl)CCC(C)=N  17
C=NC(Cl)C/C=C(/C)N  20
C=NC(Cl)C/C=C(\C)N  22

CC(=O)CCCBr  0
O=CCCCCBr  8
OC/C=C/CCBr  20
OC/C=C\CCBr  22
BrCCCC1CO1  30

C#C[C@H](C=C)C[C@H](C=C)OC(C)=O  0
C#C[C@H](C=C)CC1=CC[C@@](C)(O)O1  1
C=CC1=C=C[C@](C)(O)O[C@@H](C=C)C1  13

CC(C)C(Br)CC[N+](=O)[O-]  0
CC(C)C(Br)CCON=O  1
CC1(C)ON(O)CCC1Br  5
CC(C)C(Br)C/C=[N+](\[O-])O  10

C=CCC(Br)CCCC(=O)O  0
O=C(O)CCCC(Br)C1CC1  4
OC1(O)CCCC1(Br)C1CC1  14